Computed activation energies (gas phase, electronic energies; closed-shell steps only; machine-learned potential)

Start: COCN(C)OC(=C=O)CS

| product | barrier (kcal/mol) | kind |
|---|---|---|
| C=S.COCN(C)OC#CO | 66.1 ± 0.8 |  |

Start: CC(C)NC(C)C=O

| product | barrier (kcal/mol) | kind |
|---|---|---|
| C/C(=C\O)NC(C)C | 74.2 ± 0.6 | [1,3] hydrogen shift |
| C=CC.CC(N)C=O | 78.7 ± 0.6 | loss of propene |
| C=CNC(C)C.C=O | 79.0 ± 0.6 | loss of formaldehyde |

Start: CC[CH+]CC(C)C

| product | barrier (kcal/mol) | kind |
|---|---|---|
| CCCC[C+](C)C | 0.8 ± 0.3 | [1,3] hydrogen shift |
| CCC[CH+]C(C)C | 4.8 ± 0.3 | [1,2] hydrogen shift |
| C[CH+]CCC(C)C | 6.0 ± 0.3 | [1,2] hydrogen shift |
| C[CH+]CC(C)CC | 27.5 ± 0.3 | [1,3] shift of a group |